[1,3] hydrogen shift: 6 computed examples (electronic energies, gas phase; closed-shell steps only; machine-learned potential)

reaction energy in kcal/mol
- O=CCC(=O)C(=O)CCl → O=C/C=C(\O)C(=O)CCl: -0.7 ± 0.6
- C#CCCC(=O)C(=O)CC(=O)OC → C#CCCC(=O)/C(O)=C/C(=O)OC: -3.3 ± 0.5
- CC(=O)CCC(=O)C(=O)CN → CC(=O)C/C=C(/O)C(=O)CN: 8.4 ± 0.8
- CC(=O)C(=O)CC#N → C=C(O)C(=O)CC#N: 5.0 ± 0.6
- O=C(C[SiH3])C(=O)CBr → O=C(C[SiH3])/C(O)=C\Br: 6.6 ± 0.6
- OC(Br)=C=S → O=C(Br)C=S: -23.9 ± 0.3